Computed barriers and reaction energies (electronic energies, gas phase; closed-shell steps only; machine-learned potential)

ClC([C:3]1=N[CH:2]1[OH:1])=[S:4]>>ClC(=[C:3]=N[CH:2]=[O:1])[SH:4]
broken O1-H5, C2-C3; formed S4-H5
barrier 25.1 ± 0.5 kcal/mol, ΔE = -12.9 ± 0.5 kcal/mol

S=C(Cl)C1=[N:3][CH:2]1[OH:1]>>S=C(Cl)C([CH:2]=[O:1])=[NH:3]
broken O1-H4, C2-N3; formed N3-H4
barrier 25.1 ± 2.1 kcal/mol, ΔE = -26.8 ± 0.5 kcal/mol

O[CH:1]1N=[C:2]1C(=S)Cl>>O[CH:1]=[N+]=[C:2]=C([S-])Cl
broken C1-C2
barrier 34.7 ± 0.5 kcal/mol, ΔE = 5.5 ± 0.5 kcal/mol

O[CH:1]1C([C:3](=S)[Cl:4])=[N:2]1>>O[CH:1](C1=[N:2][C:3]1=S)[Cl:4]
broken C1-N2, C3-Cl4; formed C1-Cl4, N2-C3
barrier 40.9 ± 0.5 kcal/mol, ΔE = -0.2 ± 0.5 kcal/mol

O[CH:1]1C(C(=S)Cl)=[N:2]1>>O[C:1]C(C(=S)Cl)=[NH:2]
broken C1-N2, C1-H3; formed N2-H3
barrier 49.5 ± 0.5 kcal/mol, ΔE = 23.4 ± 0.5 kcal/mol


C[C@H]1[C@H]([SH:1])[N:2](C)N1C>>CC1C([S-:1])[NH+:2](C)N1C
broken S1-H3; formed N2-H3
barrier 28.3 ± 0.6 kcal/mol, ΔE = 14.6 ± 0.6 kcal/mol


C[C@:1]12[C@](CCP)(OC[NH:2]1)[NH:3]2>>C[C:1]1=[N:2]COC1(CCP)[NH2:3]
broken C1-N3, N2-H4; formed N3-H4
barrier 54.2 ± 0.7 kcal/mol, ΔE = -24.6 ± 0.7 kcal/mol

C[C@:1]12[C@](CCP)(OC[NH:2]1)[NH:3]2>>C[C:1]1=[N:3]C1(CCP)OC[NH2:2]
broken C1-N2, N3-H4; formed N2-H4
barrier 58.1 ± 0.7 kcal/mol, ΔE = 14.5 ± 0.7 kcal/mol

PCC[C@@]12N[C@:2]1([CH3:1])[NH:3]CO2>>PCCC1(OC[NH2:3])N[C:2]1=[CH2:1]
broken C1-H4, C2-N3; formed N3-H4
barrier 76.6 ± 0.7 kcal/mol, ΔE = 24.3 ± 0.7 kcal/mol


CCN1CC(=O)N(C)[N:2]=[CH:1]1>>CCN1CC(=O)N(C)[NH:2][C:1]1
broken C1-H3; formed N2-H3
barrier 67.7 ± 0.7 kcal/mol, ΔE = 31.3 ± 0.7 kcal/mol

CCN1[CH:1]=NN(C)C(=O)[CH2:2]1>>CCN1[CH2:1]N=[N+](C)C([O-])=[CH:2]1
broken C2-H3; formed C1-H3
barrier 76.6 ± 0.8 kcal/mol, ΔE = 40.7 ± 0.8 kcal/mol